Lowest calculated barriers found (gas phase, no zero-point energy; products apart; ±3 kJ/mol)

reaction, barrier, reaction energy (kJ/mol)
CC(=O)NC1COC1=O -> C=CNC(C)=O.O=C=O | 170 | -75
CC(=O)NC1COC1=O -> C/C(O)=N\C1COC1=O | 202 | +46
CC(=O)NC1COC1=O -> O=C1CC(=O)C(CO)N1 | 329 | -25
CC(=O)NC1COC1=O -> CC(=O)NC(=C=O)CO | 345 | +75
CC(=O)NC1COC1=O -> CC(=O)NC1=C(O)OC1 | 397 | +115